Calculated barriers (electronic energies, gas phase)

CC1N=C=C(OCSN)O1

| product | barrier (kcal/mol) |
|---|---|
| C=S=N.CC1N=CC(=O)O1 | 10.1 ± 0.7 |
| CC=[N+]=C=C([O-])OCSN | 11.0 ± 0.7 |
| C=S.CC1N=C(N)C(=O)O1 | 39.1 ± 2.1 |
| C/C=[O+]\[C-](C#N)OCSN | 43.9 ± 2.1 |